Computed reactions and their energies (gas phase, no zero-point energy; products apart; machine-learned potential, ±3 kJ/mol)

**C=C(N)OC(C)(C)C#CC**
- CC(C)=C=C(C)CC(N)=O: reaction energy -146 kJ/mol
- C=C(C)C#CC.CC(N)=O: reaction energy -52 kJ/mol
- CC#CC(C)(C)OC(C)=N: reaction energy -49 kJ/mol
- C=C=N.CC#CC(C)(C)O: reaction energy +95 kJ/mol